Isomers, calculated energies in kcal/mol (electronic energies, gas phase; best shapes found; ±0.6 kcal/mol)

CC(C)=C(C)C=N  0.0
C=C(C)/C(C)=N/C  5.1
C=C(C)C1(C)CN1  17.9

C=C1N=C(Cl)C=C1F  0.0
C=C(Cl)/N=C1C=C/1F  58.8
FC12C=C1N=C(Cl)C2  60.6
FC1=C=C=NC(Cl)C1  62.2
FC1(Cl)CC2=CC2=N1  69.1